Computed reactions, easiest found (electronic energies, gas phase; products apart; closed-shell steps only)

From CCCC1CNP1

| product | reaction energy (kcal/mol) | barrier (kcal/mol) |
|---|---|---|
| C=N.CCCC=P | 29 ± 1 | 58 ± 2 |
| C=CCCC.N=P | 27 ± 1 | 60 ± 2 |